CN(C)/C=C/N with 5 partners: lowest computed barriers found (gas phase, electronic energies; reactants and products apart; from a machine-learned potential, ±3 kJ/mol)

| partner | products | barrier (kJ/mol) | reaction energy (kJ/mol) |
|---|---|---|---|
| ozone | CN(C)[C@H]1OOO[C@@H]1N | -9 | -268 |
| dimethylborane | CB(C)C(N)CN(C)C | 0 | -115 |
| performic acid | C[N+](C)([O-])/C=C/N.O=CO | 29 | -70 |
| hydrogen sulfide | CN(C)C(S)CN | 90 | -76 |
| water | CN(C)C(O)CN | 166 | -53 |